Calculated reaction path (electronic energies, gas phase; from a machine-learned potential, ±0.4 kcal/mol)

C/C=C\SC(=O)CO → C/C=C\SC1(O)CO1

16
reactant, positions in Å
C 1.926 -2.472 -0.575
C 2.023 -1.296 0.340
C 1.104 -0.342 0.500
S -0.424 -0.331 -0.362
C -1.075 1.210 0.205
O -0.512 1.964 0.963
C -2.454 1.529 -0.340
O -2.893 2.775 0.120
H 1.968 -3.403 -0.010
H 2.761 -2.482 -1.275
H 1.002 -2.468 -1.151
H 2.925 -1.203 0.933
H 1.233 0.493 1.174
H -2.409 1.515 -1.433
H -3.135 0.734 -0.025
H -2.205 3.100 0.713

16
transition state, 55.8 kcal/mol above the reactant
C 2.147 -2.085 -0.808
C 2.137 -0.893 0.091
C 1.106 -0.081 0.326
S -0.453 -0.306 -0.456
C -1.455 0.775 0.366
O -1.053 1.362 1.464
C -2.766 1.207 -0.181
O -2.379 2.527 -0.207
H 2.439 -2.976 -0.253
H 2.874 -1.950 -1.609
H 1.175 -2.271 -1.262
H 3.063 -0.657 0.603
H 1.160 0.766 0.994
H -2.951 0.746 -1.161
H -3.601 0.958 0.494
H -1.606 2.198 1.372

16
product, 30.7 kcal/mol relative to the reactant
C 2.226 -1.861 -0.956
C 2.133 -0.647 -0.090
C 1.002 -0.045 0.282
S -0.592 -0.604 -0.207
C -1.568 0.721 0.463
O -1.424 0.842 1.830
C -2.802 1.086 -0.226
O -1.629 1.943 -0.231
H 2.577 -2.719 -0.380
H 2.937 -1.705 -1.766
H 1.265 -2.121 -1.395
H 3.060 -0.229 0.283
H 1.004 0.817 0.933
H -3.041 0.647 -1.187
H -3.629 1.454 0.367
H -1.684 1.741 2.055

Bond lengths, start to saddle to product (Å; atoms in order): O8–H16 0.97, 1.79, 2.30; C5–O8 2.40, 2.06, 1.41; O6–H16 2.05, 1.01, 0.96


O=C1CCC(O)(O)C1 → O.O=C1CCC(=O)C1 (loss of water)

16
reactant, positions in Å
O 1.792 2.180 0.072
C 1.084 1.208 0.126
C 1.559 -0.234 0.250
C 0.287 -1.029 0.540
C -0.813 -0.230 -0.161
O -0.712 -0.562 -1.529
O -2.107 -0.469 0.316
C -0.438 1.220 0.091
H 2.334 -0.317 1.007
H 1.991 -0.516 -0.711
H 0.067 -1.034 1.607
H 0.315 -2.054 0.177
H -1.306 0.020 -2.014
H -2.320 -1.386 0.119
H -0.824 1.916 -0.650
H -0.803 1.524 1.074

16
transition state, 49.0 kcal/mol above the reactant
O 1.888 2.198 0.423
C 1.175 1.245 0.248
C 1.625 -0.212 0.251
C 0.324 -1.014 0.363
C -0.637 -0.130 -0.427
O -0.854 -0.393 -1.693
O -2.226 -0.477 0.003
C -0.328 1.295 -0.007
H 2.349 -0.398 1.040
H 2.109 -0.400 -0.709
H 0.018 -1.075 1.409
H 0.376 -2.009 -0.069
H -2.035 -0.627 -1.131
H -2.262 -1.340 0.435
H -0.597 2.025 -0.764
H -0.818 1.547 0.934

16
product, 4.5 kcal/mol relative to the reactant
O 1.828 2.258 0.645
C 1.252 1.283 0.233
C 1.792 -0.142 0.300
C 0.637 -1.049 -0.123
C -0.330 -0.152 -0.874
O -1.162 -0.529 -1.665
O -2.526 -0.711 0.954
C -0.103 1.281 -0.451
H 2.187 -0.342 1.293
H 2.626 -0.198 -0.400
H 0.085 -1.423 0.743
H 0.921 -1.902 -0.735
H -2.681 -0.878 0.020
H -3.385 -0.791 1.369
H -0.160 1.987 -1.276
H -0.873 1.545 0.277

Bond lengths, start to saddle to product (Å; atoms in order): C5–O7 1.40, 1.68, 2.91; O6–H13 0.96, 1.33, 2.30; O7–H13 2.51, 1.16, 0.96